Substituent effects on [R]C#N with methoxymethyl cation (substitution at carbon), computed (gas phase, electronic energies; relative to the pair in contact; products in contact; lowest routes found; machine-learned potential)

R = 4-(trifluoromethyl)phenyl: C=[O+]C.N#Cc1ccc(C(F)(F)F)cc1 → C=O.C[N+]#Cc1ccc(C(F)(F)F)cc1

| R | barrier (kcal/mol) | reaction energy (kcal/mol) |
|---|---|---|
| 4-(trifluoromethyl)phenyl | 10.2 ± 1.1 | -17.4 ± 1.1 |
| H | 53.1 ± 0.4 | -8.0 ± 0.4 |
| cyanomethyl | 53.5 ± 0.6 | -5.0 ± 0.6 |
| difluoromethyl | 53.5 ± 0.6 | -3.9 ± 0.6 |
| fluoro | 53.5 ± 0.5 | -0.7 ± 0.4 |
| cyano | 53.7 ± 0.6 | 0.5 ± 0.5 |